Isomers, calculated energies in eV (electronic energies, gas phase; best shapes found; from a machine-learned potential, ±0.02 eV)

CCC([SiH2]O)C(C)=S  0.00
CC/C([SiH2]O)=C(\C)S  0.26
C=C(S)C(CC)[SiH2]O  0.34
CC[C@@H]1[SiH2]OS[C@@H]1C  0.59
CCC/C(C)=[S+]\[SiH2][O-]  1.12
CC/C([SiH2][OH2+])=C(/C)[S-]  2.63